Calculated barriers (electronic energies, gas phase; relative to the pair in contact; closed-shell steps only)

O=C1C=CC(=O)O1.O=N[O-]
1. O=NOC1C=C([O-])OC1=O; activation energy 25 ± 3 kJ/mol  (addition)

O=C1C=CC(=O)O1.[N-]=[N+]=[N-]
1. [N-]=[N+]=NC1C=C([O-])OC1=O; activation energy 30 ± 3 kJ/mol  (addition)
2. O=C1OC(=O)[C@@H]2N=N[N-][C@H]12; activation energy 49 ± 3 kJ/mol  ([3+2] cycloaddition)

C=CC1=CC(=O)OC1=O.[F-]
1. C=CC1=C([O-])OC(=O)C1F; activation energy 38 ± 3 kJ/mol  (addition)
2. O=C1OC([O-])=C/C1=C\CF; activation energy 58 ± 3 kJ/mol  (addition)

C=C[O-].O=C1C=C(CO)C(=O)O1
1. C=COC1(CO)C=C([O-])OC1=O; activation energy 12 ± 2 kJ/mol  (addition)
2. C=CO.O=C1OC([O-])=C/C1=C\O; activation energy 49 ± 2 kJ/mol  (hydrogen transfer between molecules)

CC#[O+].COCC1=CC(=O)OC1=O
1. CC(=O)OC1=CC2(COC2)C(O)=[O+]1; activation energy 298 ± 9 kJ/mol

O=C1C=C(Br)C(=O)O1.[Cl-]
1. O=C1C=C(Cl)C(=O)O1.[Br-]; activation energy 24 ± 3 kJ/mol  (substitution at carbon)
2. C#CC(=O)Cl.O=C=O.[Br-]; activation energy 158 ± 3 kJ/mol  (loss of bromide)
3. C#CC(=O)OC(=O)Cl.[Br-]; activation energy 228 ± 3 kJ/mol